Calculated reaction energies (electronic energies, gas phase; reactants and products apart; from a machine-learned potential, ±0.7 kcal/mol)

reactant: CN.COC(=O)CS(C)=O
product: CNC(O)(CS(C)=O)OC
reaction energy: 1.1 kcal/mol

reactant: CN.COC(=O)CS(C)=O
product: CNC(=O)CS(C)=O.CO
reaction energy: -6.7 kcal/mol